Calculated reactions, lowest barriers found (gas phase, no zero-point energy; relative to separate molecules; products apart, ions in contact; closed-shell steps only)

O[C@@]1(F)[C@H]2C[C@]21S
→ F.O=C1[C@H]2C[C@@]12S: Ea = 33.5 ± 0.5 kcal/mol; ΔE 7.0 ± 0.5 kcal/mol
→ C=C(S)/C=C(\O)F: Ea = 48.6 ± 0.5 kcal/mol; ΔE -27.1 ± 0.5 kcal/mol
→ O/C(F)=C/CC=S: Ea = 49.8 ± 0.5 kcal/mol; ΔE -21.2 ± 0.5 kcal/mol
→ O=C(F)C1(S)CC1: Ea = 54.7 ± 0.5 kcal/mol; ΔE -38.0 ± 0.5 kcal/mol

C#CC(C)(F)Br.C/C=C(\C)SN
→ C=C(SN)[C@@H](C)C(=C)[C@](C)(F)Br: Ea = 27.0 ± 0.8 kcal/mol; ΔE -41.3 ± 0.8 kcal/mol
→ C=C[C@@](C)(SN)C(=C)[C@@](C)(F)Br: Ea = 33.8 ± 0.8 kcal/mol; ΔE -34.9 ± 0.8 kcal/mol

CCC(ON)(S[SiH3])C(C)=O
→ CC/C(S[SiH3])=C(\C)O.N=O: Ea = 46.6 ± 0.7 kcal/mol; ΔE 38.8 ± 0.7 kcal/mol
→ CC/C(ON)=C(/C)O.[SiH2]=S: Ea = 50.1 ± 0.7 kcal/mol; ΔE 30.9 ± 0.7 kcal/mol
→ C/C=C(\ON)C(C)=O.[SiH3]S: Ea = 57.6 ± 0.7 kcal/mol; ΔE 20.6 ± 0.7 kcal/mol
→ C=C(O)C(CC)(ON)S[SiH3]: Ea = 70.6 ± 0.7 kcal/mol; ΔE 12.2 ± 0.7 kcal/mol

N#CC1CCC=CS1
→ C=CC#N.C=CC=S: Ea = 52.0 ± 0.6 kcal/mol; ΔE 39.9 ± 0.6 kcal/mol
→ S=CC1CCC=C=N1: Ea = 62.4 ± 0.6 kcal/mol; ΔE 58.8 ± 0.6 kcal/mol
→ N#C/C=C/CCC=S: Ea = 72.0 ± 0.6 kcal/mol; ΔE 17.8 ± 0.6 kcal/mol
→ C=C/C=C\SC=C=N: Ea = 73.4 ± 0.6 kcal/mol; ΔE 43.6 ± 0.6 kcal/mol
→ S=C[C@@H]1CC[C@H]2N=C12: Ea = 74.6 ± 0.6 kcal/mol; ΔE 63.1 ± 0.6 kcal/mol
→ N#CCC/C=C\C=S: Ea = 81.7 ± 2.1 kcal/mol; ΔE 15.1 ± 0.6 kcal/mol

COC(N)(OC)C(C)[SiH2]C
→ C/C=C(\N)OC.CO[SiH2]C: Ea = 26.0 ± 0.7 kcal/mol; ΔE -3.6 ± 0.7 kcal/mol
→ C/C=C(/N)OC.CO[SiH2]C: Ea = 32.4 ± 0.7 kcal/mol; ΔE -1.1 ± 0.7 kcal/mol
→ CN.COC(=O)C(C)[SiH2]C: Ea = 72.1 ± 0.7 kcal/mol; ΔE -7.8 ± 0.7 kcal/mol
→ COC(OC)=C(C)[SiH2]C.N: Ea = 77.7 ± 0.7 kcal/mol; ΔE 19.2 ± 0.7 kcal/mol
→ CO[C@@]1(N)OC[Si@@H](C)[C@@H]1C.[H][H]: Ea = 84.8 ± 0.7 kcal/mol; ΔE 12.5 ± 0.7 kcal/mol

C=C(C)ON1NCC1C
→ CC(C)=O.CC1CN=N1: Ea = 10.5 ± 0.7 kcal/mol; ΔE -28.0 ± 0.6 kcal/mol
→ CC(C)=O.CC1=NNC1: Ea = 20.3 ± 0.6 kcal/mol; ΔE -29.2 ± 0.6 kcal/mol
→ C=C(C)[O-].CC1C[NH+]=N1: Ea = 24.5 ± 2.1 kcal/mol; ΔE 20.1 ± 2.1 kcal/mol

CC(O)/C=N/N
→ CC(O)C#N.N: Ea = 60.3 ± 0.4 kcal/mol; ΔE -15.9 ± 0.4 kcal/mol
→ C/C(O)=C\NN: Ea = 70.0 ± 0.4 kcal/mol; ΔE 11.3 ± 0.4 kcal/mol
→ C=C/C=N/N.O: Ea = 71.4 ± 0.4 kcal/mol; ΔE 12.1 ± 0.4 kcal/mol
→ CC(O)CN=N: Ea = 71.5 ± 0.4 kcal/mol; ΔE 5.7 ± 0.4 kcal/mol
→ CC=C=NN.O: Ea = 80.0 ± 0.4 kcal/mol; ΔE 26.4 ± 0.4 kcal/mol
→ C.N/N=C/C=O: Ea = 91.4 ± 0.5 kcal/mol; ΔE 10.3 ± 0.4 kcal/mol

COC(C)=C=C(Br)C(C)S
→ Br.COC(C)=C=C=C(C)S: Ea = 44.9 ± 0.7 kcal/mol; ΔE 24.0 ± 0.7 kcal/mol
→ C=O.CC#C[C@@H](Br)[C@H](C)S: Ea = 54.0 ± 0.7 kcal/mol; ΔE 14.7 ± 0.7 kcal/mol
→ CC=S.COC(C)C#CBr: Ea = 54.4 ± 0.7 kcal/mol; ΔE 37.9 ± 0.7 kcal/mol
→ CO[C@@H](C)C1=C(Br)[C@H](C)S1: Ea = 70.5 ± 0.7 kcal/mol; ΔE -12.5 ± 0.7 kcal/mol

CC(C)C1C=C(O)C1
→ C=C(O)/C=C/C(C)C: Ea = 35.4 ± 0.3 kcal/mol; ΔE -9.5 ± 0.3 kcal/mol
→ CC(C)C1CC(=O)C1: Ea = 66.2 ± 0.3 kcal/mol; ΔE -14.5 ± 0.3 kcal/mol
→ CC(C)C(C)C=C=O: Ea = 74.2 ± 0.3 kcal/mol; ΔE -11.6 ± 0.3 kcal/mol

C=C(N)[C@@H](P)[C@@H]1CN1
→ C=C(N)C(P)/C=[NH+]/[CH2-]: Ea = 50.9 ± 0.6 kcal/mol; ΔE 23.1 ± 0.6 kcal/mol
→ C=C(N)C(P)/C=[NH+]\[CH2-]: Ea = 53.1 ± 0.6 kcal/mol; ΔE 21.9 ± 0.6 kcal/mol
→ C[C@@]1(N)[C@@H](P)[C@@H]2CN21: Ea = 62.8 ± 0.6 kcal/mol; ΔE 8.6 ± 0.6 kcal/mol
→ C=C(N)/C(P)=C/CN: Ea = 64.0 ± 0.6 kcal/mol; ΔE -8.7 ± 0.6 kcal/mol
→ CC(=N)[C@@H](P)[C@@H]1CN1: Ea = 67.6 ± 0.6 kcal/mol; ΔE -2.3 ± 0.6 kcal/mol
→ C=C(N)C(P)/C=N/C: Ea = 70.5 ± 0.6 kcal/mol; ΔE -11.6 ± 0.6 kcal/mol
→ C=NCC(P)C(=C)N: Ea = 76.8 ± 0.6 kcal/mol; ΔE -6.3 ± 0.6 kcal/mol

C/C=C(\C)OC#COC
→ CC#CC.COC=C=O: Ea = 42.4 ± 0.4 kcal/mol; ΔE -1.9 ± 0.4 kcal/mol
→ CO[C@@]12[C]O[C@]1(C)[C@H]2C: Ea = 45.1 ± 0.4 kcal/mol; ΔE 19.6 ± 0.4 kcal/mol
→ C=C=CC.COC=C=O: Ea = 45.5 ± 0.4 kcal/mol; ΔE 2.2 ± 0.4 kcal/mol
→ C/C=C1\CC(OC)[C]O1: Ea = 51.7 ± 0.4 kcal/mol; ΔE -6.3 ± 0.4 kcal/mol

C=C(C)CC(=S)C(C)N
→ CC1=C[C@@H]([C@@H](C)N)SC1: Ea = 49.1 ± 0.6 kcal/mol; ΔE -17.2 ± 0.6 kcal/mol
→ C=C(C)C/C(S)=C(/C)N: Ea = 56.8 ± 0.6 kcal/mol; ΔE -3.9 ± 0.6 kcal/mol
→ C=C1CS[C@@H]([C@@H](C)N)C1: Ea = 57.4 ± 2.1 kcal/mol; ΔE -13.1 ± 0.6 kcal/mol
→ C/C(N)=C1/CC(C)CS1: Ea = 59.1 ± 0.7 kcal/mol; ΔE -20.8 ± 0.6 kcal/mol
→ C=C(C)/C=C(/S)C(C)N: Ea = 59.6 ± 0.6 kcal/mol; ΔE 4.5 ± 0.6 kcal/mol
→ C#CC.C=C(S)C(C)N: Ea = 64.0 ± 0.6 kcal/mol; ΔE 38.1 ± 0.6 kcal/mol